Computed barriers and reaction energies (gas phase, no zero-point energy; closed-shell steps only)

N#C[CH-:1]c1scc[cH:2]1 → N#C[CH2:1]c1scc[c-:2]1 ([1,3] hydrogen shift): broken C2–H3; formed C1–H3; energy change 30 ± 1 kcal/mol, barrier 64 ± 1 kcal/mol

C([CH-:1]c1cccs1)#[N:2] → [C-]1=[N:2][CH:1]1c1cccs1 (ring closure (ring of 3)): formed C1–N2; energy change 47 ± 1 kcal/mol, barrier 65 ± 1 kcal/mol

N#C[CH-:1]c1cc[cH:2][s:3]1 → N#C[CH:1]1C([S-:3])=CC=[CH:2]1 ([1,3] shift of a group): broken C2–S3; formed C1–C2; energy change -3 ± 1 kcal/mol, barrier 80 ± 2 kcal/mol

N#C[CH-]c1c[cH:1][cH:2][s:3]1 → N#C/C=C(\C=[C:1]=[CH2:2])[S-:3] (rearrangement): broken C1–H4, C2–S3; formed C2–H4; energy change 18 ± 1 kcal/mol, barrier 81 ± 1 kcal/mol

N#C[CH-:1]c1cc[cH:2]s1 → N#C[C@@H:1]1C2=C[CH-][C@H:2]1S2 (ring closure (ring of 4)): formed C1–C2; energy change 73 ± 1 kcal/mol, barrier 94 ± 1 kcal/mol

N#C[CH-:1]c1cc[cH:2]s1 → N#C[CH2:1]c1cc[c-:2]s1 ([1,4] hydrogen shift): broken C2–H3; formed C1–H3; energy change 25 ± 1 kcal/mol, barrier 113 ± 1 kcal/mol